Lowest calculated barriers found (electronic energies, gas phase; products apart; closed-shell steps only)

reaction, reaction energy, barrier (kcal/mol)
C#CCCC(=O)CCC(=O)O >> C#CCCC1=CCC(O)(O)O1  16.6 ± 0.5  48.8 ± 0.4
C#CCCC(=O)CCC(=O)O >> C=C=COC(=C)CCC(=O)O  22.6 ± 0.5  53.9 ± 0.5
C#CCCC(=O)CCC(=O)O >> C#CCCC(=O)CC.O=C=O  -5.2 ± 0.4  75.1 ± 0.4
C#CCCC(=O)CCC(=O)O >> O=C(O)CCC1(O)C=C=CC1  45.4 ± 2.0  80.6 ± 0.4
CSCC(=O)Cc1ccco1 >> C=C(O)Cc1ccco1.C=S  37.4 ± 0.8  48.0 ± 0.8
CSCC(=O)Cc1ccco1 >> CSCC(=O)C=C=C/C=C\O  35.0 ± 0.8  86.2 ± 0.8
CSCC(=O)Cc1ccco1 >> C=C=CC(=O)CC(=O)CSC  28.2 ± 0.8  90.8 ± 0.8
CS(=O)(=O)CC(=O)C[N+](=O)[O-] >> C=[N+]([O-])OC(=O)CS(C)(=O)=O  9.1 ± 0.8  47.8 ± 0.8
CS(=O)(=O)CC(=O)C[N+](=O)[O-] >> CS(=O)(=O)CC(=O)CON=O  0.3 ± 0.8  64.5 ± 0.8
CS(=O)(=O)CC(=O)C[N+](=O)[O-] >> C=C([O-])C[N+](=O)OS(C)(=O)=O  54.1 ± 2.1  85.9 ± 0.8
O=C(CBr)Cc1ccco1 >> O=C1C[C@@]2(C=CCO2)[C@H]1Br  22.2 ± 0.7  62.8 ± 0.7
O=C(CBr)Cc1ccco1 >> O=C1C[C@@]2(C=CCO2)[C@@H]1Br  24.7 ± 0.7  64.9 ± 0.7
O=C(CBr)Cc1ccco1 >> BrCC1=C[C@@H]2OC=C[C@@H]2O1  14.7 ± 0.7  67.1 ± 0.7
O=C(CBr)Cc1ccco1 >> C=C1CC=CO1.O=C=CBr  51.3 ± 0.7  67.8 ± 0.7
O=C(CBr)Cc1ccco1 >> O/C(=C/c1ccco1)CBr  6.1 ± 0.7  68.9 ± 0.7
O=C(CBr)Cc1ccco1 >> O=C(/C=C1/C=CCO1)CBr  9.4 ± 0.7  88.8 ± 0.7
O=C(CBr)Cc1ccco1 >> Br/C=C1\CC2=CCC(O2)O1  49.3 ± 0.7  96.5 ± 0.7
CP(C)(=O)CC(=O)CC(F)(F)F >> CP(C)(=O)C/C(O)=C\C(F)(F)F  13.0 ± 0.8  68.6 ± 0.8
CP(C)(=O)CC(=O)CC(F)(F)F >> C.C/[P+]([O-])=C\C(=O)CC(F)(F)F  39.1 ± 0.8  86.5 ± 0.8
NC(=O)CC(=O)CF >> C=C(O)CF.N=C=O  25.9 ± 0.6  46.1 ± 0.6
NC(=O)CC(=O)CF >> N=C(O)CC(=O)CF  12.7 ± 0.6  46.5 ± 0.6
NC(=O)CC(=O)CF >> N/C(O)=C\C(=O)CF  6.4 ± 0.6  53.3 ± 0.6
NC(=O)CC(=O)CF >> NC(=O)C/C(O)=C\F  8.9 ± 0.6  72.4 ± 0.6
NC(=O)CC(=O)CF >> NC1(F)CC(=O)CO1  4.5 ± 0.6  74.9 ± 0.6
NC(=O)CC(=O)CF >> CC(=O)CF.N=C=O  14.9 ± 0.6  82.9 ± 0.6
COCCC(=O)CS(C)(=O)=O >> COC/C=C(\O)CS(C)(=O)=O  7.2 ± 0.8  59.0 ± 0.8
COCCC(=O)CS(C)(=O)=O >> COCCC(=O)C=S(C)(=O)O  39.0 ± 0.8  60.4 ± 0.8
COCCC(=O)CS(C)(=O)=O >> COCC/C(O)=C/S(C)(=O)=O  3.1 ± 0.8  62.9 ± 0.8
COCCC(=O)CS(C)(=O)=O >> C=S1(=O)CC(O)(CCOC)O1  55.0 ± 0.8  63.8 ± 0.8
COCCC(=O)CS(C)(=O)=O >> C=S(=O)(O)CC(=O)CCOC  48.0 ± 0.8  66.2 ± 0.8
COCCC(=O)CS(C)(=O)=O >> COC/C=C(/O)CS(C)(=O)=O  11.1 ± 0.8  72.1 ± 0.8
CC(=O)OCC(=O)CC1CO1 >> CC(=O)OCC(=O)/C=C\CO  -10.6 ± 0.4  56.0 ± 0.4
CC(=O)OCC(=O)CC1CO1 >> C[C@@]1(O)OC/C(=C\[C@@H]2CO2)O1  15.6 ± 0.5  56.0 ± 0.5
CC(=O)OCC(=O)CC1CO1 >> C=C1OC[C@@](O)(C[C@H]2CO2)O1  19.8 ± 0.5  56.7 ± 0.5
CC(=O)OCC(=O)CC1CO1 >> CC(=O)CC(=O)COC(C)=O  -28.2 ± 0.4  63.6 ± 2.1
CC(=O)OCC(=O)CC1CO1 >> CC(=O)OCC(=O)CCC=O  -20.9 ± 0.4  64.4 ± 2.1
CC(=O)OCC(=O)CC1CO1 >> C=C=O.O=C(CO)CC1CO1  37.8 ± 0.4  74.4 ± 0.4